[1,3] hydrogen shift, calculated barrier and reaction energy (electronic energies, gas phase; closed-shell steps only; machine-learned potential, ±0.02 eV)

barrier, reaction energy in eV
SC1CCN1CCl | [S-]C1CC[NH+]1CCl | 1.48 | +1.05
O=[N+]([O-])N[C@@H]1CCC[C@@H]1O | [O-]/[N+](O)=N\[C@@H]1CCC[C@@H]1O | 1.80 | +0.37
N[C@@H]1CCC[C@@H]1OS(=O)(=O)O | N[C@@H]1CCC[C@@H]1[OH+]S(=O)(=O)[O-] | 1.95 | +1.07
CSC(C)([O-])C(N)=O | [CH2-]C(O)(SC)C(N)=O | 2.27 | +1.83
C=NCC1CN=C1C | C=NCC1CNC1=C | 3.26 | +0.25
COC1NCCC1=O | COC1NCC=C1O | 3.38 | +0.44